Easiest reactions found, calculated (gas phase, no zero-point energy; reactants and products apart)

C=CC(=C)C.CN

| product | reaction energy (kcal/mol) | barrier (kcal/mol) | kind |
|---|---|---|---|
| C/C=C(/C)CNC | -15 ± 1 | 39 ± 1 | addition |
| C=C(C)CCNC | -15 ± 1 | 46 ± 1 | addition |
| C=CC(C)CNC | -12 ± 1 | 52 ± 1 | addition |
| C=C(C)C(C)CN | -22 ± 1 | 53 ± 2 | addition |
| C=CC(C)(C)NC | -15 ± 1 | 54 ± 1 | addition |
| CNCC=C(C)C | -15 ± 1 | 60 ± 1 | addition |
| CNC1CC1(C)C | -11 ± 1 | 75 ± 1 |  |

---

C=Cc1cccs1.CN

| product | reaction energy (kcal/mol) | barrier (kcal/mol) | kind |
|---|---|---|---|
| CNC/C=C1\CC=CS1 | +4 ± 1 | 39 ± 1 | addition |
| CNCCc1cccs1 | -16 ± 1 | 46 ± 1 | addition |
| CNC(C)c1cccs1 | -18 ± 1 | 52 ± 1 | addition |
| C=CC1=CCC(NC)S1 | 0 ± 1 | 54 ± 1 | addition |
| C=CC1(NC)CC=CS1 | +4 ± 1 | 62 ± 1 | addition |
| CNC/C=C1/CC=CS1 | +3 ± 1 | 64 ± 1 | addition |

---

C=CSC.CN

| product | reaction energy (kcal/mol) | barrier (kcal/mol) | kind |
|---|---|---|---|
| CNCCSC | -16 ± 1 | 47 ± 1 | addition |
| CNC(C)SC | -19 ± 1 | 50 ± 1 | addition |

---

C=COC.CN

| product | reaction energy (kcal/mol) | barrier (kcal/mol) | kind |
|---|---|---|---|
| CNC(C)OC | -22 ± 1 | 52 ± 1 | addition |
| CNCCOC | -12 ± 1 | 57 ± 1 | addition |
| COC(C)CN | -24 ± 1 | 91 ± 1 | addition |

---

C=CCC(=O)O.CN

| product | reaction energy (kcal/mol) | barrier (kcal/mol) | kind |
|---|---|---|---|
| C=CCC(O)(O)NC | -1 ± 1 | 32 ± 1 | addition |

---

C=CCC#N.CN

| product | reaction energy (kcal/mol) | barrier (kcal/mol) | kind |
|---|---|---|---|
| CNCCCC#N | -20 ± 1 | 47 ± 1 | addition |
| C=CCC(=N)NC | -14 ± 1 | 52 ± 1 | addition |
| CNC(C)CC#N | -22 ± 1 | 52 ± 1 | addition |
| CC(CN)CC#N | -29 ± 1 | 89 ± 1 | addition |

---

C=C[Si](C)(C)C.CN

| product | reaction energy (kcal/mol) | barrier (kcal/mol) | kind |
|---|---|---|---|
| CNCC[Si](C)(C)C | -19 ± 1 | 44 ± 1 | addition |
| C.C=C[Si](C)(C)NC | -15 ± 1 | 50 ± 1 |  |
| CNC(C)[Si](C)(C)C | -16 ± 1 | 51 ± 1 | addition |
| C[Si](C)(C)CCCN | -25 ± 1 | 83 ± 1 | addition |

---

BC.C=COC(C)=O

| product | reaction energy (kcal/mol) | barrier (kcal/mol) | kind |
|---|---|---|---|
| C[BH-]1[O+]=C(C)OC1C | -51 ± 1 | 2 ± 1 |  |
| CBCC=O.CC=O | -7 ± 1 | 18 ± 1 |  |
| BCC(C)OC(C)=O | -26 ± 1 | 20 ± 1 |  |
| CCC1[BH2-][O+]=C(C)O1 | -43 ± 1 | 22 ± 1 |  |
| BOC=C.CC(C)=O | -23 ± 1 | 33 ± 1 |  |

---

BC.C=Cc1ccc(Cl)cc1

| product | reaction energy (kcal/mol) | barrier (kcal/mol) | kind |
|---|---|---|---|
| CBC(C)c1ccc(Cl)cc1 | -33 ± 1 | -4 ± 1 | addition |
| CBC/C=C1/C=CC(Cl)=CC1 | -5 ± 1 | 25 ± 1 | addition |
| C=C[C@@]1(BC)C=C[C@@H](Cl)C=C1 | +3 ± 1 | 42 ± 1 | addition |
| BCC1C=C(Cl)CC=C1C=C | +8 ± 1 | 59 ± 1 | addition |

---

BC.C=CC(F)(F)F

| product | reaction energy (kcal/mol) | barrier (kcal/mol) | kind |
|---|---|---|---|
| CBC(C)C(F)(F)F | -38 ± 1 | -3 ± 1 | addition |
| CBCCC(F)(F)F | -39 ± 1 | -1 ± 1 | addition |
| BC(CC)C(F)(F)F | -25 ± 1 | 13 ± 1 |  |
| BCC(C)C(F)(F)F | -27 ± 1 | 20 ± 1 |  |
| CBF.CC=C(F)F | -42 ± 1 | 27 ± 1 |  |
| B/C=C/C(F)(F)F.C | -4 ± 1 | 28 ± 1 |  |
| C=CC(F)F.CBF | -44 ± 1 | 45 ± 1 |  |

---

C=CP(C)C.C=P(C)(C)C

| product | reaction energy (kcal/mol) | barrier (kcal/mol) | kind |
|---|---|---|---|
| CP(C)C1CP(C)(C)(C)C1 | -11 ± 1 | 27 ± 1 | [2+2] cycloaddition |
| C/C=C/P(C)C.CP(C)C | -30 ± 1 | 62 ± 1 |  |
| C=P(C)(C)CCCP(C)C | -22 ± 1 | 83 ± 1 | addition |
| C=P(C)(C)CC(C)P(C)C | -23 ± 1 | 88 ± 1 | addition |

---

C=CCCO.C=P(C)(C)C

| product | reaction energy (kcal/mol) | barrier (kcal/mol) | kind |
|---|---|---|---|
| C=CCCOP(C)(C)(C)C | -21 ± 1 | 2 ± 1 | addition |
| C=P(C)(C)CC(C)CCO | -21 ± 1 | 87 ± 1 | addition |
| C=P(C)(C)CCCCCO | -21 ± 1 | 92 ± 1 | addition |